Isomers, calculated energies in kcal/mol (gas phase, no zero-point energy; best shapes found; from a machine-learned potential, ±0.5 kcal/mol)

CC[C@@H](S)[Si@@H](C)S  0.0
CCC(S)C[SiH2]S  11.4
CCC(CS)[SiH2]S  13.9
CCC(S)[SiH2]CS  29.9

C=NC(Cl)NC/C=N/C  0.0
CN1C=CNC(Cl)N1C  8.6
CN1[C@@H]2CN[C@]2(Cl)N1C  36.2